Easiest reactions found, calculated (gas phase, electronic energies; reactants and products apart)

reaction, barrier, reaction energy (kcal/mol)
CC1C(C=O)=C1/C=C\O -> C[C@@H]1/C(=C/C=O)[C@H]1C=O | 32.0 ± 0.4 | -11.2 ± 0.4
CC1C(C=O)=C1/C=C\O -> C=CC(=C=CCO)C=O | 51.5 ± 0.4 | -3.1 ± 0.4
CC1C(C=O)=C1/C=C\O -> CC1C(=C=O)/C1=C\CO | 56.7 ± 0.4 | +9.8 ± 0.4
CC1C(C=O)=C1/C=C\O -> C[C@@H]1C2=CO[C@H]3[C@@H](O)[C@]213 | 86.5 ± 0.4 | +45.3 ± 0.5
CC12CCC1=NOC2(O)O -> CC1(C(=O)O)CC/C1=N/O | 27.5 ± 0.7 | -19.3 ± 0.7
CC12CCC1=NOC2(O)O -> CC12CCC1=NOC2=O.O | 39.8 ± 0.7 | +1.4 ± 0.7
CC12CCC1=NOC2(O)O -> C[C@@]1(C(=O)O)CC[C@H]1N=O | 42.5 ± 0.7 | -3.0 ± 0.7
CC12CCC1=NOC2(O)O -> CC1=C(NOC(=O)O)CC1 | 49.8 ± 0.7 | -7.2 ± 0.7
C=Cc1cc(=O)cco1 -> O=C1C=COC2=CCC12 | 52.2 ± 0.4 | +25.5 ± 0.4
C=Cc1cc(=O)cco1 -> C#CC=C.O=C=CC=O | 79.1 ± 0.4 | +59.6 ± 0.4
C=Cc1cc(=O)cco1 -> C#C.C=CC(=O)C=C=O | 84.0 ± 0.4 | +58.4 ± 0.4
C=Cc1cc(=O)cco1 -> C=CC1=CC(=O)C1C=O | 86.8 ± 2.0 | +24.2 ± 0.4
O=C(F)C(O)F.PC1=C(Cl)P(S)N1 -> O=C([C@@H](O)F)[C@]1(Cl)P(S)N[C@@]1(F)P | 24.2 ± 0.9 | -11.9 ± 0.9